Computed reactions, easiest found (electronic energies, gas phase; relative to separate molecules; machine-learned potential)

reaction, barrier, reaction energy (kcal/mol)
CC[C@H]1[C@@H](C)[C@]1(Cl)Br>>CC/C=C(\Cl)C(C)Br  43.7 ± 2.1  -13.5 ± 0.6
CC[C@H]1[C@@H](C)[C@]1(Cl)Br>>C/C=C(\Cl)C(Br)CC  43.7 ± 2.1  -14.4 ± 0.6
CC[C@H]1[C@@H](C)[C@]1(Cl)Br>>C/C=C(/Br)C(Cl)CC  53.5 ± 2.1  -10.8 ± 0.6
C=CC=C=NN.O=c1oscc1O>>N/N=C1\C=CCC2(OSC=C2O)O1  39.9 ± 0.9  -21.8 ± 0.9